Easiest reactions found, calculated (electronic energies, gas phase; reactants and products apart; from a machine-learned potential)

reaction, barrier, reaction energy (kcal/mol)
Sc1c[nH]c2ccccc12>>c1ccc2c(c1)N[C@@H]1S[C@H]21  48.1 ± 0.7  12.5 ± 0.7
Sc1c[nH]c2ccccc12>>SC1=c2ccccc2=NC1  54.4 ± 0.7  26.0 ± 0.7
Sc1c[nH]c2ccccc12>>SC1=C2C=CC=CC2N=C1  58.7 ± 0.7  40.0 ± 0.7
Sc1c[nH]c2ccccc12>>[S-]C1=C2CC=CC=C2[NH+]=C1  60.7 ± 0.7  41.7 ± 2.2
Br[SiH]1CC1.C1CSCO1>>Br[SiH]1CCCSCCO1  37.5 ± 0.7  -77.7 ± 0.6
Br[SiH]1CC1.C1CSCO1>>Br[SiH]1CCCCSCO1  47.7 ± 0.7  -76.8 ± 0.6
Br[SiH]1CC1.C1CSCO1>>Br[SiH]1COCCS1.C=C  48.9 ± 0.6  -29.7 ± 0.7
Br[SiH]1CC1.C1CSCO1>>CC[Si@@H](Br)[C@@H]1COCS1  54.5 ± 0.6  -46.5 ± 0.6